Calculated barriers (gas phase, no zero-point energy; relative to separate molecules)

# BC1=C(Cl)[C@@](N)(F)S[C@@H]1CC

| product | barrier (eV) | kind |
|---|---|---|
| BC1=C(Cl)C(=N)SC1CC.F | 1.42 ± 0.03 | loss of hydrogen fluoride |
| Bc1c(CC)sc(N)c1Cl.F | 1.59 ± 0.03 | loss of hydrogen fluoride |
| BC1=CS[C@](N)(F)[C@@H]1Cl.C=C | 2.50 ± 0.03 | loss of ethylene |
| CCC1=[S+][C@](N)(F)[C@@]2(Cl)[BH2-][C@@H]12 | 2.89 ± 0.03 |  |
| BC(/C=C/C)=C(\Cl)C(N)(F)S | 3.12 ± 0.03 |  |
| B[C@@H]1[C@@H](CC)S[C@@]2(F)N[C@@]12Cl | 3.19 ± 0.03 |  |


# CC(C)(C=S)CO

| product | barrier (eV) | kind |
|---|---|---|
| CC1(C)COC1S | 1.90 ± 0.02 |  |
| C=S.CC(C)=CO | 2.52 ± 0.02 |  |
| C=C(C)C.OC=S | 2.57 ± 0.02 |  |
| CC1(C)[C@@H](O)[C@@H]1S | 2.78 ± 0.09 |  |
| C=C(C)CO.C=S | 2.96 ± 0.09 |  |
| C=O.CC(C)C=S | 3.95 ± 0.02 | loss of formaldehyde |
| CC(C)(C=O)C=S.[H][H] | 4.06 ± 0.02 | loss of hydrogen |


# ClC1CC=NS1.O=C=NC(=O)F

| product | barrier (eV) | kind |
|---|---|---|
| N#CO[C@@H]1C[C@@H](Cl)SN1C(=O)F | 1.38 ± 0.04 |  |
| O=C(/N=C(\O)F)C1=NSC(Cl)C1 | 1.66 ± 0.04 | addition |
| O=C(/N=C(\O)F)[C@@H]1C=NS[C@@H]1Cl | 2.33 ± 0.04 | addition |


# CC(=O)C(Br)C=S

| product | barrier (eV) | kind |
|---|---|---|
| C=C=O.S/C=C/Br | 2.18 ± 0.02 | loss of ketene |
| CC(=O)/C(Br)=C\S | 2.27 ± 0.02 | [1,3] hydrogen shift |
| CC1(O)SC=C1Br | 2.38 ± 0.02 |  |
| CC(=O)/C(Br)=C/S | 2.55 ± 0.02 | [1,3] hydrogen shift |
| C=C1O[C@@H](S)[C@H]1Br | 2.56 ± 0.02 |  |
| C=C(O)C(Br)C=S | 3.07 ± 0.02 | [1,3] hydrogen shift |
| CC1OSC=C1Br | 3.19 ± 0.09 |  |


# SC1=CPNCO1

| product | barrier (eV) | kind |
|---|---|---|
| OCNPC=C=S | 1.77 ± 0.02 |  |
| C=NPCC(=O)S | 1.94 ± 0.02 |  |
| CN/P=C\C(=O)S | 2.27 ± 0.02 |  |


# C=NC1(C=N)CN1[SiH3]

| product | barrier (eV) | kind |
|---|---|---|
| C=N[C-](C=N)[N+](=C)[SiH3] | 1.61 ± 0.03 | ring opening |
| C/N=C(/C=N)CN=[SiH2] | 1.61 ± 0.03 |  |
| C#N.C/N=C1\CN1[SiH3] | 2.18 ± 0.03 | loss of hydrogen cyanide |
| C=N/C(=C/N)CN=[SiH2] | 2.18 ± 0.02 |  |
| C/N=C(C=N)\C=N/[SiH3] | 2.32 ± 0.02 |  |
| C#N.N/C=C1\CN1[SiH3] | 2.49 ± 0.03 | loss of hydrogen cyanide |